Calculated barriers (gas phase, electronic energies; closed-shell steps only)

reactant: COc1ccc(/C(C)=C/C#N)cc1
product: C=C(C=C=N)c1ccc(OC)cc1
barrier: 66.5 ± 0.9 kcal/mol

reactant: C/C(O)=C/C(C)C
product: CC(=O)CC(C)C
barrier: 61.7 ± 0.3 kcal/mol

reactant: C/C(O)=C/C(C)C
product: C.C/C=C/C(C)=O
barrier: 62.5 ± 0.3 kcal/mol

reactant: C/C(O)=C/C(C)C
product: C.C/C=C\C(C)=O
barrier: 65.7 ± 0.3 kcal/mol

reactant: C/C(O)=C/C(C)C
product: C=C=CC(C)C.O
barrier: 86.5 ± 0.3 kcal/mol

reactant: C/C(O)=C/C(C)C
product: C.CC(C)C=C=O
barrier: 90.8 ± 0.3 kcal/mol

reactant: C/C(O)=C/C(C)C
product: C[C@H]1C[C@@H]1[C@H](C)O
barrier: 92.6 ± 2.0 kcal/mol

reactant: C/C(O)=C/C(C)C
product: CC(=O)[C@H]1C[C@H]1C.[H][H]
barrier: 94.8 ± 0.3 kcal/mol

reactant: C/C(Br)=C\C1CO1
product: CC(Br)/C=C\C=O
barrier: 51.0 ± 2.1 kcal/mol

reactant: C/C(Br)=C\C1CO1
product: C=C(Br)/C=C\CO
barrier: 52.0 ± 0.5 kcal/mol

reactant: C/C(Br)=C\C1CO1
product: CC(=O)/C=C(\C)Br
barrier: 63.5 ± 2.1 kcal/mol

reactant: C/C(=C/O)P(C)C
product: C.C/P=C(\C)C=O
barrier: 57.4 ± 0.5 kcal/mol

reactant: C/C(=C/O)P(C)C
product: CP1C(O)C1(C)C
barrier: 78.6 ± 2.1 kcal/mol

reactant: CS/C(C)=C/CC#N
product: C#N.C=CC(=C)SC
barrier: 62.0 ± 0.6 kcal/mol

reactant: CS/C(C)=C/CC#N
product: CC(=S)C(C)CC#N
barrier: 76.0 ± 2.1 kcal/mol

reactant: CS/C(C)=C/CC#N
product: C=C=CCC#N.CS
barrier: 87.3 ± 0.6 kcal/mol

reactant: CS/C(C)=C/CC#N
product: CSC1=CCC(=N)C1
barrier: 92.0 ± 0.6 kcal/mol

reactant: C/C=C\C(=O)OC
product: C=C/C=C(\O)OC
barrier: 41.5 ± 0.3 kcal/mol

reactant: C/C=C\C(=O)OC
product: C=CC=C=O.CO
barrier: 60.4 ± 0.3 kcal/mol

reactant: C/C=C\C(=O)OC
product: COC1=CC(C)O1
barrier: 63.3 ± 0.3 kcal/mol

reactant: C/C=C\C(=O)OC
product: C=O.CCC=C=O
barrier: 68.3 ± 0.3 kcal/mol

reactant: C/C=C\C(=O)OC
product: CC=C=C(O)OC
barrier: 77.7 ± 0.3 kcal/mol

reactant: C/C=C\C(=O)OC
product: CC=C=C=O.CO
barrier: 82.7 ± 0.3 kcal/mol

reactant: C/C=C\C(=O)OC
product: CCC1COC1=O
barrier: 101.6 ± 0.3 kcal/mol